Easiest reactions found, calculated (electronic energies, gas phase; reactants and products apart; closed-shell steps only; from a machine-learned potential)

**CC(C)(C[SiH3])NS**
→ C=C(C)C.[SiH3]NS: barrier 2.03 ± 0.02 eV, energy change +0.29 ± 0.02 eV
→ CC1(C)C[SiH2]N1.S: barrier 2.79 ± 0.02 eV, energy change -0.49 ± 0.02 eV
→ CC(C)=C[SiH3].NS: barrier 2.87 ± 0.02 eV, energy change +0.83 ± 0.02 eV
→ CC1(NS)C[SiH2]C1.[H][H]: barrier 3.78 ± 0.02 eV, energy change +1.27 ± 0.02 eV
→ CC(C)=NS.C[SiH3]: barrier 3.84 ± 0.02 eV, energy change +0.45 ± 0.02 eV
→ C.C/C(C[SiH3])=N/S: barrier 4.33 ± 0.02 eV, energy change +0.39 ± 0.02 eV

---

**CC(C)CC(CN)CO**
→ C=C(CN)CC(C)C.O: barrier 3.27 ± 0.03 eV, energy change +0.51 ± 0.03 eV
→ C=O.CC(C)CCCN: barrier 4.07 ± 0.03 eV, energy change +0.90 ± 0.03 eV
→ C=N.CC(C)CCCO: barrier 4.71 ± 0.03 eV, energy change +1.02 ± 0.03 eV

---

**N#CC(C=O)/C(=C\N)ON**
→ N#C[C@@H]1[C@@H](O)[C@]1(C=N)ON: barrier 1.09 ± 0.03 eV, energy change +0.42 ± 0.03 eV
→ N#C[C@@H]1/C(=C\N)ON[C@H]1O: barrier 1.43 ± 0.03 eV, energy change -0.30 ± 0.03 eV
→ N=C1NO/C(=C/N)C1C=O: barrier 2.89 ± 0.03 eV, energy change -0.10 ± 0.03 eV

---

**C=N/N=C(\C)[C@@H]1C[C@H]1NC**
→ C=NN1C(C)=CCC1NC: barrier 1.43 ± 0.03 eV, energy change -0.68 ± 0.03 eV
→ C=C(/N=N/C)[C@@H]1C[C@H]1NC: barrier 2.97 ± 0.09 eV, energy change +0.42 ± 0.03 eV
→ C=N/N=C(\C)C(C)/C=N/C: barrier 3.86 ± 0.03 eV, energy change -0.54 ± 0.03 eV
→ C/N=N/[C@@]1(C)[C@@H]2[C@H](NC)[C@@H]21: barrier 4.25 ± 0.03 eV, energy change +1.17 ± 0.03 eV

---

**CP(C)CP(C)(C)=O**
→ CP(C)C=P(C)(C)O: barrier 2.31 ± 0.02 eV, energy change +1.27 ± 0.02 eV
→ C=P(C)(O)CP(C)C: barrier 2.50 ± 0.02 eV, energy change +1.65 ± 0.02 eV
→ CP1CP(C)(C)(O)C1: barrier 2.61 ± 0.03 eV, energy change +1.98 ± 0.03 eV
→ C=[P+](C)[O-].CP(C)C: barrier 4.24 ± 0.02 eV, energy change +2.01 ± 0.02 eV
→ CP1CP(C)(C)(C)O1: barrier 4.72 ± 0.02 eV, energy change +1.27 ± 0.02 eV
→ CCP(C)(=O)P(C)C: barrier 4.81 ± 0.09 eV, energy change +0.20 ± 0.02 eV
→ CP1CO[PH](C)(C)C1: barrier 4.93 ± 0.02 eV, energy change +2.27 ± 0.02 eV

---

**CNSC1=C(/N=C\S)OC1O**
→ CNS/C(=C\O)C(=O)/N=C\S: barrier 0.32 ± 0.03 eV, energy change -1.45 ± 0.03 eV
→ CNSC(=C=NC=S)C(O)O: barrier 1.02 ± 0.03 eV, energy change -0.01 ± 0.03 eV
→ C=N.O[C@@H]1O[C@H](/N=C\S)C1=S: barrier 1.87 ± 0.03 eV, energy change +0.58 ± 0.03 eV

---

**CCC1=N[C@@H](C)C[C@H]1NC**
→ CCC1=[NH+][C-](C)CC1NC: barrier 3.30 ± 0.03 eV, energy change +1.71 ± 0.03 eV
→ CCC(/C=N/C)=N/C(C)C: barrier 4.38 ± 0.03 eV, energy change +0.60 ± 0.03 eV

---

**CC1(F)NO1.NC(=S)C(=O)S**
→ CC(=O)F.N=[S+]/C(N)=C(/[O-])S: barrier 0.16 ± 0.03 eV, energy change -1.15 ± 0.03 eV

---

**CNC(C)(C)[C@@](C)(N)[C@@H](C)N**
→ C/C(N)=C(\C)N.CNC(C)C: barrier 4.22 ± 0.09 eV, energy change +0.44 ± 0.03 eV

---

**BPC1(/N=C/OC)CSN1C**
→ [BH2-]=PC1(/N=C/OC)CS[NH+]1C: barrier 1.22 ± 0.03 eV, energy change +0.31 ± 0.03 eV
→ [BH2-]=PC1(/[NH+]=C/OC)CSN1C: barrier 1.46 ± 0.03 eV, energy change +0.67 ± 0.03 eV
→ BP/C(CSN=C)=N/COC: barrier 2.00 ± 0.03 eV, energy change +0.20 ± 0.03 eV
→ BP/C(CSN=C)=N\COC: barrier 2.15 ± 0.03 eV, energy change +0.09 ± 0.03 eV

---

**CCC(N)C=C=C(C)C**
→ CC[C@@H]1N[C@@H]1C=C(C)C: barrier 2.48 ± 0.03 eV, energy change 0.00 ± 0.03 eV
→ CCC([NH3+])C#C[C-](C)C: barrier 2.78 ± 0.03 eV, energy change +2.57 ± 0.03 eV
→ C=C=C(C)C.CCC=N: barrier 4.19 ± 0.03 eV, energy change +0.86 ± 0.03 eV
→ CC.CC(C)=C=CC=N: barrier 4.58 ± 0.03 eV, energy change +0.65 ± 0.03 eV

---

**C[C@@H]1S[C@H]2OCC[C@@]12Br**
→ BrC1=COCC1.CC=S: barrier 2.69 ± 0.09 eV, energy change +1.43 ± 0.03 eV
→ C=C[C@]1(Br)CCO[C@@H]1S: barrier 2.75 ± 0.09 eV, energy change +0.41 ± 0.03 eV